Addition, calculated reaction energy and barrier (electronic energies, gas phase; relative to separate molecules; closed-shell steps only; from a machine-learned potential, ±0.6 kcal/mol)

reaction energy, barrier in kcal/mol
CC(=O)O.CC(=O)OC#N | CC(=O)OC(C)(O)OC#N | -4 | 11
C=CCC#N.CP(C)C | CP(C)CCCCC#N | -24 | 90
Cl.N#Cc1cccs1 | N#CC1=CCC(Cl)S1 | 5 | 45
C=CC(=C)OC.C=CCC#N | C=C=C(CC(=N)CC=C)OC | 10 | 46
C#N.N#CCCl | C=NN=C=CCl | 42 | 63
C=P.N#CN | C=P/N=C/N | -28 | 47